Computed reactions and barriers (electronic energies, gas phase; products apart; closed-shell steps only)

ClC/[CH:1]=C\[O:2][CH2:3]C=[CH2:4]>>ClC[CH:1](C=[O:2])[CH2:4]C=[CH2:3]
broken O2–C3; formed C1–C4
barrier 29 ± 1 kcal/mol, ΔE = -18 ± 1 kcal/mol

C=CCO/[CH:1]=C\[CH2:2][Cl:3]>>C=CCO[CH:1](C=[CH2:2])[Cl:3]
broken C2–Cl3; formed C1–Cl3
barrier 40 ± 1 kcal/mol, ΔE = -1 ± 1 kcal/mol

ClC/C=[CH:1]\[O:2][CH2:3]C=[CH2:4]>>C(=[CH2:3])[CH3:4].ClCC=[C:1]=[O:2]
broken C1–H5, O2–C3; formed C4–H5
barrier 49 ± 1 kcal/mol, ΔE = 5 ± 1 kcal/mol

C=[CH:4][CH2:3][O:2]/C=[CH:1]\CCl>>C=[C:4]=[CH2:3].ClC[CH2:1]C=[O:2]
broken O2–C3, C4–H5; formed C1–H5
barrier 58 ± 1 kcal/mol, ΔE = 17 ± 1 kcal/mol


C=C[CH:3]([O:2]/C=[CH:1]/S(C)(=O)=O)[SH:4]>>C=C[CH:3]=[S:4].CS(=O)(=O)[CH2:1]C=[O:2]
broken O2–C3, S4–H5; formed C1–H5
barrier 37 ± 1 kcal/mol, ΔE = 5 ± 1 kcal/mol

CS(=O)(=O)/C=[CH:1]/[O:2][CH:3](S)C=[CH2:4]>>CS(=O)(=O)C=[C:1]=[O:2].S/[CH:3]=C/[CH3:4]
broken C1–H5, O2–C3; formed C4–H5
barrier 40 ± 1 kcal/mol, ΔE = 6 ± 1 kcal/mol

C=C[CH:2]([O:1]/C=C/S(C)(=O)=O)[SH:3]>>C=C[CH:2]=[S:3].CS(=O)(=O)/C=C/[OH:1]
broken O1–C2, S3–H4; formed O1–H4
barrier 50 ± 1 kcal/mol, ΔE = 11 ± 1 kcal/mol

C=CC(S)O/C=C/S(=O)([CH3:1])=[O:2]>>C=CC(S)O/C=C/S(=O)(=[CH2:1])[OH:2]
broken C1–H3; formed O2–H3
barrier 66 ± 1 kcal/mol, ΔE = 49 ± 1 kcal/mol

C=CC(O/[CH:2]=[CH:1]/S(C)(=O)=O)[SH:3]>>C=C[C@H]1O[CH2:2][C@@H:1](S(C)(=O)=O)[S:3]1
broken S3–H4; formed C1–S3, C2–H4
barrier 66 ± 2 kcal/mol, ΔE = -17 ± 1 kcal/mol


C(=[CH2:1])[CH:2]1CSC[CH2:4][CH2:3]1>>C(/[CH3:1])=[CH:2]/CSC[CH:4]=[CH2:3]
broken C2–C3, C4–H5; formed C1–H5
barrier 65 ± 1 kcal/mol, ΔE = 21 ± 1 kcal/mol

C=CC1C[CH2:1][CH2:2][S:3]C1>>C=CC(C[CH:1]=[CH2:2])C[SH:3]
broken C1–H4, C2–S3; formed S3–H4
barrier 79 ± 2 kcal/mol, ΔE = 21 ± 1 kcal/mol

C=CC1CC[CH2:1][S:2][CH2:3]1>>C=CC(CC[CH:1]=[S:2])[CH3:3]
broken C1–H4, S2–C3; formed C3–H4
barrier 82 ± 2 kcal/mol, ΔE = 19 ± 1 kcal/mol

C1C[CH2:3]C([CH:2]=[CH2:1])CS1>>C1C[C@H:3]2[C@@H](CS1)[C@H:2]2[CH3:1]
broken C3–H4; formed C1–H4, C2–C3
barrier 83 ± 2 kcal/mol, ΔE = 10 ± 1 kcal/mol

C1C[CH2:3][S:4]CC1[CH:2]=[CH2:1]>>C1C[CH2:3][C@H:2]2[C@@H]1C[S:4][CH2:1]2
broken C3–S4; formed C1–S4, C2–C3
barrier 84 ± 2 kcal/mol, ΔE = -16 ± 1 kcal/mol

C(=[CH2:1])[CH:2]1CSC[CH2:4][CH2:3]1>>C(/[CH3:1])=[CH:2]\CSC[CH:4]=[CH2:3]
broken C2–C3, C4–H5; formed C1–H5
barrier 100 ± 1 kcal/mol, ΔE = 21 ± 1 kcal/mol